Computed reactions, easiest found (gas phase, electronic energies; reactants and products apart; closed-shell steps only; from a machine-learned potential)

reaction, reaction energy, barrier (eV)
COC1=C(C)C(C)CC1>>CC1CCC(=O)C1(C)C,-1.06 ± 0.02,3.10 ± 0.02
COC1=C(C)C(C)CC1>>C.COC1=CCC=C1C,0.56 ± 0.02,3.30 ± 0.02
COC1=C(C)C(C)CC1>>C[OH+]C1=C(C)C(C)C[CH-]1,4.16 ± 0.02,4.22 ± 0.02
C=C(O)CC(N)(CC)CO>>C=C(C)O.CCC(=N)CO,0.72 ± 0.03,2.33 ± 0.03
C=C(O)CC(N)(CC)CO>>CC[C@@]1(N)CO[C@](C)(O)C1,-0.69 ± 0.03,2.36 ± 0.03
C=C(O)CC(N)(CC)CO>>CCC(N)(CO)CC(C)=O,-0.47 ± 0.03,2.61 ± 0.03
C=C(O)CC(N)(CC)CO>>CC[C@@]1(CO)C[C@](C)(O)N1,0.05 ± 0.03,3.02 ± 0.03
C=C(O)CC(N)(CC)CO>>C=C(O)C/C(=C/O)CC.N,0.70 ± 0.03,3.58 ± 0.03
C=C(O)CC(N)(CC)CO>>C=C(O)CC(=N)CC.CO,0.99 ± 0.03,3.66 ± 0.09
C=C(O)CC(N)(CC)CO>>C[C@@H]1C[C@H](O)C[C@@]1(N)CO,-0.48 ± 0.03,5.24 ± 0.04
ClC1CC=CC1.SC1OCNS1>>Cl[C@@H]1CC[C@@H](S[C@H]2OCNS2)C1,-0.94 ± 0.04,2.19 ± 0.04
ClC1CC=CC1.SC1OCNS1>>S[C@@H]1OCN[C@H]2C[C@H](Cl)C[C@H]2S1,-1.17 ± 0.04,2.30 ± 0.04
C=C/N=C1/CN1.CC(Cl)NO>>C=CNC1=NC1.CC(Cl)NO,-0.27 ± 0.03,1.08 ± 0.03
CC(C)C(C)(O)CCN>>C=CC(C)(O)C(C)C.N,0.78 ± 0.03,3.15 ± 0.03
CC(C)C(C)(O)CCN>>C.CC(C)C(=O)CCN,0.36 ± 0.03,3.87 ± 0.03
CC(C)C(C)(O)CCN>>CC(=O)C(C)C.CCN,0.52 ± 0.03,3.92 ± 0.03
CC(C)C(C)(O)CCN>>C=C(O)C(C)C.CCN,1.00 ± 0.03,4.95 ± 0.03
C[SiH2]SC[C@@H](O)[C@H](C)N>>C[C@H](N)CCS[Si@H](C)O,-1.96 ± 0.03,3.17 ± 0.03
C[SiH2]SC[C@@H](O)[C@H](C)N>>C[SiH2]SC/C=C(/C)N.O,0.31 ± 0.03,3.39 ± 0.03
C[SiH2]SC[C@@H](O)[C@H](C)N>>CC(N)C=O.C[SiH2]SC,0.74 ± 0.03,3.94 ± 0.03
C[C@@H]1[C@@H]([C@@]2(C)CS2)N1Cl>>C[C@@H](Cl)/N=C\[C@@]1(C)CS1,-1.34 ± 0.03,1.68 ± 0.03
C[C@@H]1[C@@H]([C@@]2(C)CS2)N1Cl>>CC1=CC(C)N(Cl)SC1,-0.70 ± 0.03,2.03 ± 0.09
C[C@@H]1[C@@H]([C@@]2(C)CS2)N1Cl>>C=C(CS)[C@@H]1[C@@H](C)N1Cl,0.22 ± 0.03,2.54 ± 0.03
CN1CCC12CC(=O)CS2>>CNCCC1=CC(=O)CS1,-0.48 ± 0.03,2.14 ± 0.03
CN1CCC12CC(=O)CS2>>C=C1CC(=O)CS1.C=NC,0.78 ± 0.03,2.44 ± 0.09
CN1CCC12CC(=O)CS2>>C=NCCC1CC(=O)CS1,-0.25 ± 0.03,2.47 ± 0.09
CN1CCC12CC(=O)CS2>>CN1CCC12CC(O)=CS2,0.48 ± 0.03,3.16 ± 0.03